Isomers by computed energy, kcal/mol (gas phase, no zero-point energy; best shapes found; from a machine-learned potential, ±0.6 kcal/mol)

NC1CCOC(=O)N1  0.0
NC(CCO)N=C=O  15.6
N#COC(N)CCO  34.4

C=CC(C)[SiH2]F  0.0
C=C(C)[SiH2]CF  49.7
C[C@H]1C[C@@H](F)[SiH2]1  50.7
C=CCC(F)[SiH3]  57.1
C[C@@H]1[SiH2][C@@H]1CF  60.6

C[C@@H]1[C@@H](C)CO[C@@H]1Cl  0.0
CC(C=O)C(C)(C)Cl  0.9
C[C@H]1COC[C@]1(C)Cl  3.9
CC1(C)COCC1Cl  5.2
C=C(C)C(C)(Cl)CO  11.6
C=C(CCl)C(C)CO  15.1

C=CCC/C=C(/F)C#CN  0.0
C=CCC(F)(C#CN)C=C  2.7
C=CC/C([C]N)=C(\F)C=C  13.0

S=C(Cl)C1=NCC=C1  0.0
S=C(Cl)C1=NC=CC1  0.2
S=C(Cl)C1=N[C@H]2C[C@@H]12  45.5
S=C(Cl)C1=CC2CN12  51.0
S=C(Cl)C12C=CN1C2  54.3

CC1(C)CNSC1  0.0
CC(C)(C=S)CN  6.3
C=NSCC(C)C  12.8

CC[C@H]([SiH3])[C@H](C)C=N  0.0
CCC([SiH3])/C(C)=C/N  0.1
C[C@@H]1[CH-][NH2+]CC[C@@H]1[SiH3]  50.0

C/C(Cl)=C/NC=O  0.0
CC1=CNC(Cl)O1  13.3
C[C@]1(Cl)O[C@H]2N[C@H]21  46.9

C[SiH2]C1=C(C#N)C(Cl)=C1  0.0
N=C1C[SiH2]C2=C1C(Cl)=C2  5.8
N=C1[SiH2]CC2=C1C(Cl)=C2  11.5
NC#C/C(Cl)=C\C1=C[SiH2]1  18.8
N=C=C1C(Cl)=CC12C[SiH2]2  19.3
N=C=C=C(Cl)/C=C1/C[SiH2]1  23.0

NB1N[C@@](F)(S)[C@@](O)(F)N1  0.0
NB(N)NC(F)(S)C(=O)F  1.4
NB(N)[NH2+]C(F)([S-])C(=O)F  20.1
NB(N)N[C@]1(F)S[C@]1(O)F  21.7